Loss of propene: 6 computed examples (gas phase, electronic energies; products apart; closed-shell steps only; machine-learned potential)

(reaction energy, barrier; kcal/mol)
- C=C(C)[C@](Cl)(C(C)C)[C@@H](O)F → C=CC.CC(C)=C(Cl)C(O)F: 24.5 ± 0.8, 62.0 ± 0.8
- C=C(C)C(=C)SCCC → C=C(C)C(C)=S.C=CC: 17.8 ± 0.6, 46.6 ± 0.6
- C=C([C@H](Br)CCC)[C@H](C)NC → C=C(CBr)C(C)NC.C=CC: 24.5 ± 0.8, 111.0 ± 0.8
- C/C(=C/OC(=O)F)OC(C)C → C=CC.CC(=O)COC(=O)F: 6.1 ± 0.8, 46.6 ± 0.8
- C=C=C(COCCC)OC → C=C=C(CO)OC.C=CC: 13.9 ± 0.4, 77.1 ± 0.4
- C=CCC1(O)CC(=C)C1 → C=C1CC(=O)C1.C=CC: 13.3 ± 0.4, 88.0 ± 0.4